Calculated reactions, lowest barriers found (gas phase, electronic energies; reactants and products apart)

reactant: C=CO/N=C\O.ClC1C=C1Br
product: C=CON(C=O)[C@@]1(Br)C[C@@H]1Cl
barrier: 32.8 ± 0.9 kcal/mol
reaction energy: -41.3 ± 0.8 kcal/mol

reactant: C=CO/N=C\O.ClC1C=C1Br
product: C=CON(C=O)[C@@H]1[C@@H](Cl)[C@H]1Br
barrier: 33.6 ± 0.8 kcal/mol
reaction energy: -39.2 ± 0.8 kcal/mol

reactant: C=CO/N=C\O.ClC1C=C1Br
product: C=CON[C@@H](O)[C@H]1C(Cl)=C1Br
barrier: 40.9 ± 0.8 kcal/mol
reaction energy: -4.8 ± 0.8 kcal/mol

* * *

reactant: C=CC/C(C)=C(\O)OC
product: C=CCC(C)=C=O.CO
barrier: 44.6 ± 0.4 kcal/mol
reaction energy: +15.3 ± 0.4 kcal/mol

* * *

reactant: CCCC(O)/C=C(/N)S
product: CCC/C=C/C(N)=S.O
barrier: 19.5 ± 0.6 kcal/mol
reaction energy: -4.9 ± 0.6 kcal/mol

reactant: CCCC(O)/C=C(/N)S
product: CCCC(O)/C=C(/[NH3+])[S-]
barrier: 32.4 ± 0.6 kcal/mol
reaction energy: +19.4 ± 0.6 kcal/mol

reactant: CCCC(O)/C=C(/N)S
product: CCCC(O)CC(N)=S
barrier: 45.4 ± 0.6 kcal/mol
reaction energy: -17.6 ± 0.6 kcal/mol

reactant: CCCC(O)/C=C(/N)S
product: CCCC(O)C=C=N.S
barrier: 64.5 ± 0.6 kcal/mol
reaction energy: +27.0 ± 0.6 kcal/mol

reactant: CCCC(O)/C=C(/N)S
product: C=CC.NC(S)/C=C/O
barrier: 65.5 ± 0.6 kcal/mol
reaction energy: +28.5 ± 0.6 kcal/mol

reactant: CCCC(O)/C=C(/N)S
product: CCCC=C=C(N)S.O
barrier: 76.0 ± 0.6 kcal/mol
reaction energy: +27.6 ± 0.6 kcal/mol

* * *

reactant: CNCNCCl
product: C=NCNC.Cl
barrier: 23.7 ± 0.4 kcal/mol
reaction energy: +18.5 ± 0.4 kcal/mol

reactant: CNCNCCl
product: CN/C=N/CCl.[H][H]
barrier: 93.6 ± 0.5 kcal/mol
reaction energy: +21.7 ± 0.4 kcal/mol